Calculated reaction energies (gas phase, no zero-point energy; reactants and products apart; from a machine-learned potential)

C=CO.c1ccc(-c2ccco2)nc1
→ O[C@@H]1C[C@H]2C=CC=NC2=C2OC=C[C@H]21: reaction energy 9.3 ± 1.0 kcal/mol

C=[N+]=[N-].CS(=O)c1ccccn1
→ CS(=O)C12CN=NC1C=CC=N2: reaction energy -7.6 ± 0.9 kcal/mol
→ CS(=O)C12N=CC=CC1CN=N2: reaction energy -7.6 ± 0.8 kcal/mol
→ CS(=O)C1=CC2CN=NC2C=N1: reaction energy -4.5 ± 0.9 kcal/mol
→ CS(=O)C1=CC=CC2CN=NN12: reaction energy 4.3 ± 0.8 kcal/mol
→ CS(=O)C1=CC=CC2N=NCN12: reaction energy -0.4 ± 0.9 kcal/mol
→ C=NN1C2C=NC(S(C)=O)=CC21: reaction energy 24.2 ± 0.8 kcal/mol
→ C=O.CSc1ccccn1.N#N: reaction energy -66.0 ± 0.8 kcal/mol

C=CN(C)OCON
→ C/C=N\C.NOC=O: reaction energy -41.9 ± 0.6 kcal/mol

C=C(Cl)C(C)=O.C=C=C1SC1=S
→ C=C(C/C(Cl)=C(/C)[O-])C(=S)C#[S+]: reaction energy -18.4 ± 2.2 kcal/mol
→ C=C=C1SC12OC(C)=C(Cl)CS2: reaction energy -21.1 ± 0.9 kcal/mol
→ C=C1C2=C(SCC1(Cl)C(C)=O)S2: reaction energy -26.2 ± 0.9 kcal/mol
→ C=C(Cl)C(=C)OC/C=C1/SC1=S: reaction energy -17.8 ± 0.9 kcal/mol

C#Cc1ccccn1.O=CO
→ O=CO/C=C/c1ccccn1: reaction energy -30.4 ± 0.8 kcal/mol
→ C#CC1=CC(OC=O)CC=N1: reaction energy 17.5 ± 0.8 kcal/mol
→ O[C@@H]1C=C=C2N=CC=C[C@H]2O1: reaction energy 42.0 ± 0.8 kcal/mol
→ O[C@@H]1C=C=C2N=CC=C[C@@H]2O1: reaction energy 44.3 ± 0.8 kcal/mol
→ O[C@@H]1OC=C=C2N=CC=C[C@@H]21: reaction energy 40.0 ± 0.8 kcal/mol
→ C#CC1=NCC=CC1C(=O)O: reaction energy 7.1 ± 0.8 kcal/mol
→ C#C[C@@H]1C=C[C@@H](C(=O)O)C=N1: reaction energy 11.0 ± 0.8 kcal/mol
→ C#CC1(C(=O)O)C=CCC=N1: reaction energy 12.8 ± 0.8 kcal/mol
→ O[C@@H]1OC=C=C2N=CC=C[C@H]21: reaction energy 40.9 ± 0.8 kcal/mol
→ C#C[C@@H]1N=CC=C[C@H]1OC=O: reaction energy 22.5 ± 0.8 kcal/mol
→ O=C(O)C=C=C1CC=CC=N1: reaction energy 1.0 ± 0.8 kcal/mol
→ C#CC1(OC=O)CC=CC=N1: reaction energy 22.7 ± 0.8 kcal/mol

C=C(/C(C)=C\C)N(C)C
→ C=C/C(C)=C(\C)N(C)C: reaction energy 3.7 ± 0.6 kcal/mol
→ CC1=C(N(C)C)CC1C: reaction energy 4.8 ± 0.6 kcal/mol
→ C/C=C1/CC1(C)N(C)C: reaction energy 22.7 ± 0.6 kcal/mol